Isomers by computed energy, kcal/mol (gas phase, no zero-point energy; best shapes found; machine-learned potential, ±0.2 kcal/mol)

CC(=O)CCO  0.0
C/C(O)=C/CO  9.7
C=C(O)CCO  12.3
C/C(O)=C\CO  13.3
CC1(O)CCO1  15.0